Calculated barriers (electronic energies, gas phase; relative to separate molecules; closed-shell steps only; from a machine-learned potential)

reaction, barrier (kcal/mol)
C#CC1CC=N1.O=C=C=CN1NO1 -> C#CC1=N[C@@H]([C@@H](C=C=O)N2NO2)C1 | 24.1 ± 0.9
CC1=NC2CC2=CS1 -> C=C1C=N[C@@]2(C)S[C@@H]12 | 23.7 ± 2.1
CC1=NC2CC2=CS1 -> C#CC/C=N/C(C)=S | 31.7 ± 0.6
CC1=NC2CC2=CS1 -> CC#N.S=CC1=CC1 | 43.8 ± 0.6
CC1=NC2CC2=CS1 -> C=C=NC1C/C1=C/S | 57.1 ± 0.6
CC1=NC2CC2=CS1 -> C=C1NC2CC2=CS1 | 64.0 ± 0.6
NC1=NC[C@@H]2CO[C@]12N -> C=O.NC1=CCN=C1N | 40.9 ± 0.7
NC1=NC[C@@H]2CO[C@]12N -> C=CC/N=C(/N)C(N)=O | 49.9 ± 0.6
NC1=NC[C@@H]2CO[C@]12N -> NC1=C(N)C(CO)C=N1 | 55.4 ± 0.7
NC1=NC[C@@H]2CO[C@]12N -> N=C1OCCCN=C1N | 88.8 ± 0.6
NC1=NC[C@@H]2CO[C@]12N -> N=C=NC[C@@H]1CO[C@H]1N | 101.5 ± 0.6
CC(C)N(O)CCN -> CC(C)=NCCN.O | 60.6 ± 0.6
CC(C)N(O)CCN -> CC(C)/N=C/CN.O | 61.3 ± 0.6